Computed reactions and their energies (gas phase, no zero-point energy; reactants and products apart; closed-shell steps only; ±0.6 kcal/mol)

Reactant: CC(C)(C)COC=N
Product: C#N.CC(C)(C)CO
Reaction energy: +15 kcal/mol

Reactant: CC(C)(C)COC=N
Product: CC(C)(C)CNC=O
Reaction energy: -16 kcal/mol

Reactant: CC(C)(C)COC=N
Product: C=N.CC(C)(C)C=O
Reaction energy: +22 kcal/mol

Reactant: CC(C)(C)COC=N
Product: CC(C)(C)C.N=C=O
Reaction energy: -9 kcal/mol

Reactant: CC(C)(C)COC=N
Product: CC1(C)COC(N)C1
Reaction energy: -5 kcal/mol

Reactant: CC(C)(C)COC=N
Product: CC(C)(CO)CC=N
Reaction energy: +8 kcal/mol

Reactant: C=CC(N)C=O.C[C@]12CO[C@H]1S2
Product: N[C@@H](C=O)CCC[C@]12CO[C@H]1S2
Reaction energy: -24 kcal/mol

Reactant: N[C@]1(OCBr)N=CCC[C@@H]1Cl
Product: C=O.NC1=N[C@@H](Br)CC[C@@H]1Cl
Reaction energy: +9 kcal/mol

Reactant: N[C@]1(OCBr)N=CCC[C@@H]1Cl
Product: NC1=NCCCC1Cl.O=CBr
Reaction energy: +1 kcal/mol

Reactant: N[C@]1(OCBr)N=CCC[C@@H]1Cl
Product: ClC1CC=CN=C1OCBr.N
Reaction energy: +13 kcal/mol

Reactant: N[C@]1(OCBr)N=CCC[C@@H]1Cl
Product: NC1=NC=CCC1Cl.OCBr
Reaction energy: +10 kcal/mol